Easiest reactions found, calculated (electronic energies, gas phase; products apart; closed-shell steps only)

Start: CCC#C/N=C/CO
* CCC#CNC1CO1, Ea = 2.32 ± 0.02 eV, reaction energy 0.74 ± 0.02 eV
* CCC#CN/C=C/O, Ea = 3.04 ± 0.02 eV, reaction energy 0.29 ± 0.02 eV
* OCCN=C=C1CC1, Ea = 3.57 ± 0.02 eV, reaction energy 0.51 ± 0.02 eV
* C=C=NC#CCC.O, Ea = 3.66 ± 0.02 eV, reaction energy 0.96 ± 0.02 eV

Start: CSN(C)/C=C(/C)Cl
* C/N=C\C(C)Cl.C=S, Ea = 2.07 ± 0.02 eV, reaction energy 0.73 ± 0.02 eV

Start: CC(N)CCCO
* C/C=C\CCO.N, Ea = 3.12 ± 0.02 eV, reaction energy 0.64 ± 0.02 eV
* C=CCC(C)N.O, Ea = 3.13 ± 0.02 eV, reaction energy 0.53 ± 0.02 eV
* C=CCCCO.N, Ea = 3.20 ± 0.02 eV, reaction energy 0.73 ± 0.02 eV
* C/C=C/CCO.N, Ea = 3.31 ± 0.02 eV, reaction energy 0.60 ± 0.02 eV
* C.N=CCCCO, Ea = 3.77 ± 0.09 eV, reaction energy 0.61 ± 0.02 eV
* C=O.CCC(C)N, Ea = 4.00 ± 0.02 eV, reaction energy 0.81 ± 0.02 eV
* CC=N.CCCO, Ea = 4.50 ± 0.02 eV, reaction energy 0.79 ± 0.02 eV

Start: C=C[C@@]1(O)N[C@@H](Cl)[C@@]1(C)O
* C=C[C@@]1(O)N=C[C@@]1(C)O.Cl, Ea = 1.16 ± 0.03 eV, reaction energy 0.91 ± 0.03 eV
* C=CC1=N[C@@H](Cl)[C@@]1(C)O.O, Ea = 2.58 ± 0.03 eV, reaction energy 0.50 ± 0.03 eV
* C=C[C@@]1(O)N[C@@H](Cl)C1=C.O, Ea = 3.44 ± 0.03 eV, reaction energy 0.87 ± 0.03 eV

Start: S=C1OC2=C1SC2
* O=C1CSC1=C=S, Ea = 0.09 ± 0.02 eV, reaction energy -2.56 ± 0.02 eV
* C=C1OC(=S)C1=S, Ea = 1.00 ± 0.09 eV, reaction energy -2.07 ± 0.02 eV

Start: C[C@]1(S)O[C@H](S)O1
* CC(=O)S.O=CS, Ea = 1.30 ± 0.02 eV, reaction energy -0.71 ± 0.02 eV
* CC(=S)OC(O)S, Ea = 1.70 ± 0.02 eV, reaction energy -0.76 ± 0.02 eV
* CC(O)(S)OC=S, Ea = 1.75 ± 0.02 eV, reaction energy -0.47 ± 0.02 eV